Computed activation energies (gas phase, electronic energies; relative to separate molecules; closed-shell steps only)

**O=C1OCCN1CO**

| product | barrier (kJ/mol) | kind |
|---|---|---|
| C=O.OC1=NCCO1 | 145 ± 2 | loss of formaldehyde |
| C=O.O=C1NCCO1 | 249 ± 2 | loss of formaldehyde |
| OC12OCCN1CO2 | 254 ± 2 |  |
| C=NCCOC(=O)O | 287 ± 2 |  |
| O=CCN(C=O)CO | 398 ± 2 |  |


**CC(C)(C)C(S)C=[OH+]**

| product | barrier (kJ/mol) | kind |
|---|---|---|
| CC(C)(C)C(O)C=[SH+] | 81 ± 2 | [1,2] shift of a group |


**C[Si](C)(Cl)CF**

| product | barrier (kJ/mol) | kind |
|---|---|---|
| C[Si](C)(F)CCl | 176 ± 2 |  |
| CC[Si](C)(F)Cl | 252 ± 2 |  |
| C=[Si](C)CF.Cl | 345 ± 2 | loss of hydrogen chloride |
| C[Si]1(Cl)CC1.F | 366 ± 2 | loss of hydrogen fluoride |
| C.C/[Si](Cl)=C\F | 404 ± 2 | loss of methane |


**OC1C2=COC1=CC2**

| product | barrier (kJ/mol) | kind |
|---|---|---|
| O/C=C1/OC=C2CC21 | 60 ± 9 | [1,3] shift of a group |
| C#CC(O)C(=C)C=O | 93 ± 9 |  |


**CN(O)COC=O**

| product | barrier (kJ/mol) | kind |
|---|---|---|
| CN1COC(O)O1 | 176 ± 2 |  |
| CN(CO)OC=O | 264 ± 2 |  |
| C/N=C\OC=O.O | 268 ± 2 | loss of water |
| C=NCOC=O.O | 272 ± 2 | loss of water |
| C/N=C/OC=O.O | 272 ± 2 | loss of water |
| OC1CN(O)CO1 | 377 ± 2 |  |


**NC1(O)CC=NC1=C=CP**

| product | barrier (kJ/mol) | kind |
|---|---|---|
| N.O=C1CC=NC1=C=CP | 173 ± 3 | loss of ammonia |
| N=C1CC=NC1=C=CP.O | 214 ± 3 | loss of water |


**C/C=C\CCl.[CH2-][S+](C)C**

| product | barrier (kJ/mol) | kind |
|---|---|---|
| C=CC(C)C[S+](C)C.[Cl-] | 99 ± 3 |  |


**CCC(C)(C#CF)OC**

| product | barrier (kJ/mol) | kind |
|---|---|---|
| C=O.CCC(C)=C=CF | 164 ± 3 | loss of formaldehyde |
| COC1(C)C=C(F)CC1 | 276 ± 3 |  |
| C=C(C#CF)CC.CO | 276 ± 3 | loss of methanol |


**C[C@H]1C[C@@]1(F)C#N**

| product | barrier (kJ/mol) | kind |
|---|---|---|
| C=CCC(F)=C=N | 234 ± 2 |  |
| CC1=C(C#N)C1.F | 340 ± 2 | loss of hydrogen fluoride |


**CO[C@H]1S[C@H](O)[C@]1(Cl)Br**

| product | barrier (kJ/mol) | kind |
|---|---|---|
| CO[C@H](Br)[C@]1(Cl)S[C@@H]1O | 153 ± 3 |  |
| CO[C@@H](S)[C@@](Cl)(Br)C=O | 184 ± 3 |  |
| CO/C=C(\Cl)Br.OC=S | 228 ± 3 | retro-[2+2] cycloaddition |
| COC=S.O/C=C(/Cl)Br | 241 ± 3 | retro-[2+2] cycloaddition |
| COC1SC(O)=C1Br.Cl | 297 ± 3 | loss of hydrogen chloride |
| CO[C@@H](SC=O)[C@@H](Cl)Br | 361 ± 3 |  |


**CCC1N=C(Cl)S1**

| product | barrier (kJ/mol) | kind |
|---|---|---|
| CC/C=N/C(=S)Cl | 83 ± 2 | ring opening |
| CC/C=N\C(=S)Cl | 104 ± 2 | ring opening |
| CCC=S.N#CCl | 261 ± 2 | retro-[2+2] cycloaddition |
| C=C.ClC1N=CS1 | 285 ± 2 | loss of ethylene |


**C/C=C(\C)C(C)(CO)CS**

| product | barrier (kJ/mol) | kind |
|---|---|---|
| CC[C@]1(C)SC[C@]1(C)CO | 219 ± 9 |  |
| C[C@H]1SC[C@](C)(CO)[C@@H]1C | 239 ± 9 |  |
| C[C@H]1OC[C@](C)(CS)[C@@H]1C | 300 ± 3 |  |
| C/C=C(\C)C(C)CO.C=S | 340 ± 3 |  |
| C/C=C(\C)C(C)CS.C=O | 385 ± 3 | loss of formaldehyde |